Isomers by computed energy, kcal/mol (electronic energies, gas phase; best shapes found; ±0.9 kcal/mol)

| isomer | energy |
|---|---|
| CC(C)C(CC=O)CS(C)(=O)=O | 0.0 |
| CC(C)C1C=S(C)(=O)OC(O)C1 | 43.3 |
| C=S(=O)(O)CC(CC=O)C(C)C | 44.2 |
| CC(C)C(C=S(C)(=O)O)CC=O | 46.8 |